Calculated reactions (gas phase, electronic energies; relative to the pair in contact; ±0.5 kcal/mol)

Start: C=[N+]([O-])[O-].COO

| product | barrier (kcal/mol) |
|---|---|
| CO.O=[N+]([O-])C[O-] | 23.4 |
| C=[N+]([O-])[O-].OCO | 33.3 |
| C=O.O.[CH-]=[N+]([O-])O | 39.7 |
| C=O.C=[N+]([O-])[O-].O | 39.9 |
| C=[N+]([O-])OC.[O-]O | 50.2 |

Start: C=[N+]([O-])[O-].COC(=O)OCC1CCC1

| product | barrier (kcal/mol) |
|---|---|
| COC(=O)[O-].O=[N+]([O-])CCC1CCC1 | 47.5 |